Lowest calculated barriers found (electronic energies, gas phase; reactants and products apart; closed-shell steps only)

Reactant: C#CON=C=N.CC1=NN(C)C1
Product: C#CONC(=N)N1C(C)=CN1C
Barrier: 35.2 ± 0.9 kcal/mol
Reaction energy: -19.7 ± 0.8 kcal/mol

Reactant: C#CON=C=N.CC1=NN(C)C1
Product: CC1=CN(C)N1/C=C/ON=C=N
Barrier: 42.0 ± 0.8 kcal/mol
Reaction energy: -37.7 ± 0.8 kcal/mol

Reactant: O=C(CCC(=O)c1ccc(F)cc1)B(O)O
Product: O=C1CC[C@@]2(B(O)O)O[C@@H]3C=C(F)[C@H]2C=C13
Barrier: 64.7 ± 1.1 kcal/mol
Reaction energy: 56.7 ± 1.1 kcal/mol

Reactant: O=C(CCC(=O)c1ccc(F)cc1)B(O)O
Product: Fc1ccccc1.O=C=CCC(=O)B(O)O
Barrier: 99.8 ± 1.1 kcal/mol
Reaction energy: 32.3 ± 1.1 kcal/mol

Reactant: CC1NC(O)=CC1=S
Product: CC1S/C1=C/C(=N)O
Barrier: 39.5 ± 0.6 kcal/mol
Reaction energy: 19.2 ± 0.6 kcal/mol

Reactant: CC1NC(O)=CC1=S
Product: CC1[NH2+]C(=O)C=C1[S-]
Barrier: 47.0 ± 0.6 kcal/mol
Reaction energy: 8.7 ± 0.6 kcal/mol

Reactant: CC1NC(O)=CC1=S
Product: CC1NC(=O)CC1=S
Barrier: 57.9 ± 0.6 kcal/mol
Reaction energy: -8.7 ± 0.6 kcal/mol

Reactant: CC1NC(O)=CC1=S
Product: CC1N=C([OH2+])C=C1[S-]
Barrier: 75.0 ± 0.6 kcal/mol
Reaction energy: 67.3 ± 0.6 kcal/mol

Reactant: CC1NC(O)=CC1=S
Product: CC1N=C(O)CC1=S
Barrier: 76.6 ± 0.6 kcal/mol
Reaction energy: 1.7 ± 0.6 kcal/mol

Reactant: CC1NC(O)=CC1=S
Product: CC1NC(=O)C=C1S
Barrier: 76.9 ± 0.6 kcal/mol
Reaction energy: -9.6 ± 0.6 kcal/mol

Reactant: CC1NC(O)=CC1=S
Product: CC1N=C(O)C=C1S
Barrier: 83.2 ± 0.6 kcal/mol
Reaction energy: 0.6 ± 0.6 kcal/mol

Reactant: CC1NC(O)=CC1=S
Product: C.OC1=CC(=S)C=N1
Barrier: 86.6 ± 0.6 kcal/mol
Reaction energy: 26.5 ± 0.6 kcal/mol

Reactant: C#C[Si](C)(C)C.C=CO
Product: C=C(CC=O)[Si](C)(C)C
Barrier: 27.1 ± 0.6 kcal/mol
Reaction energy: -35.7 ± 0.6 kcal/mol

Reactant: C#C[Si](C)(C)C.C=CO
Product: C.C#C[Si](C)(C)OC=C
Barrier: 53.0 ± 0.6 kcal/mol
Reaction energy: -24.8 ± 0.6 kcal/mol

Reactant: C#C[Si](C)(C)C.C=CO
Product: C=CO/C=C/[Si](C)(C)C
Barrier: 53.9 ± 0.6 kcal/mol
Reaction energy: -22.5 ± 0.6 kcal/mol

Reactant: C#CC1CCC1.C=CO
Product: C=C(CC=O)C1CCC1
Barrier: 25.5 ± 0.4 kcal/mol
Reaction energy: -44.6 ± 0.4 kcal/mol

Reactant: C#CC1CCC1.C=CO
Product: O=CC/C=C/C1CCC1
Barrier: 28.5 ± 0.4 kcal/mol
Reaction energy: -43.8 ± 0.4 kcal/mol

Reactant: C#CC1CCC1.C=CO
Product: CC(O)C=C=C1CCC1
Barrier: 37.9 ± 0.4 kcal/mol
Reaction energy: -24.1 ± 0.4 kcal/mol

Reactant: COC(C)(Cl)COC1CC1
Product: C=CCOCC(C)(Cl)OC
Barrier: 70.6 ± 0.7 kcal/mol
Reaction energy: -5.5 ± 0.7 kcal/mol

Reactant: COC(C)(Cl)COC1CC1
Product: C/C=C/OCC(C)(Cl)OC
Barrier: 70.8 ± 0.7 kcal/mol
Reaction energy: -9.2 ± 0.7 kcal/mol

Reactant: COC(C)(Cl)COC1CC1
Product: C=C(C)OCC(C)(Cl)OC
Barrier: 71.3 ± 2.1 kcal/mol
Reaction energy: -15.0 ± 0.7 kcal/mol

Reactant: COC(C)(Cl)COC1CC1
Product: C=C(Cl)COC1CC1.CO
Barrier: 75.3 ± 0.7 kcal/mol
Reaction energy: 22.8 ± 0.7 kcal/mol

Reactant: COC(C)(Cl)COC1CC1
Product: C1=CC1.COC(C)(Cl)CO
Barrier: 89.4 ± 0.7 kcal/mol
Reaction energy: 39.9 ± 0.7 kcal/mol

Reactant: COC(C)(Cl)COC1CC1
Product: C[C@@H]1CCO[C@@](C)(Cl)CO1
Barrier: 122.6 ± 2.1 kcal/mol
Reaction energy: -32.2 ± 0.7 kcal/mol